Lowest calculated barriers found (electronic energies, gas phase; reactants and products apart; closed-shell steps only)

reactant: CC1=CP1
product: CC1C=P1
barrier: 213 ± 1 kJ/mol
reaction energy: -12 ± 1 kJ/mol

reactant: CC1=CP1
product: CC1=PC1
barrier: 215 ± 1 kJ/mol
reaction energy: -29 ± 1 kJ/mol

reactant: CC1=CP1
product: CC#CP
barrier: 217 ± 8 kJ/mol
reaction energy: -19 ± 1 kJ/mol

reactant: CC1=CP1
product: C=C=CP
barrier: 247 ± 8 kJ/mol
reaction energy: 2 ± 1 kJ/mol

reactant: CC1=CP1
product: C=C1C=P1.[H][H]
barrier: 254 ± 1 kJ/mol
reaction energy: 148 ± 1 kJ/mol


reactant: CCC(C)(CC(=O)OC)NO
product: COC(=O)C[C@@]1(C)N[C@H]1C.O
barrier: 299 ± 9 kJ/mol
reaction energy: -41 ± 3 kJ/mol

reactant: CCC(C)(CC(=O)OC)NO
product: C.CC/C(=C/C(=O)OC)NO
barrier: 386 ± 9 kJ/mol
reaction energy: 57 ± 3 kJ/mol

reactant: CCC(C)(CC(=O)OC)NO
product: CCC(C)(C)NOC(=O)OC
barrier: 411 ± 3 kJ/mol
reaction energy: -8 ± 3 kJ/mol


reactant: C/C=C\NC(C)=N
product: C/C=C\N=C(/C)N
barrier: 191 ± 2 kJ/mol
reaction energy: 0 ± 2 kJ/mol

reactant: C/C=C\NC(C)=N
product: CC#N.CCC=N
barrier: 195 ± 2 kJ/mol
reaction energy: 41 ± 2 kJ/mol

reactant: C/C=C\NC(C)=N
product: C=C(N)N/C=C\C
barrier: 280 ± 2 kJ/mol
reaction energy: 42 ± 2 kJ/mol

reactant: C/C=C\NC(C)=N
product: C/C=C\N.CC#N
barrier: 287 ± 2 kJ/mol
reaction energy: 48 ± 2 kJ/mol

reactant: C/C=C\NC(C)=N
product: CC/C=N\C(C)=N
barrier: 336 ± 2 kJ/mol
reaction energy: 18 ± 2 kJ/mol

reactant: C/C=C\NC(C)=N
product: CCC1N=C(C)N1
barrier: 395 ± 2 kJ/mol
reaction energy: 50 ± 2 kJ/mol


reactant: C#CC(N)(S)CP
product: C#CC([NH3+])([S-])CP
barrier: 125 ± 2 kJ/mol
reaction energy: 75 ± 2 kJ/mol

reactant: C#CC(N)(S)CP
product: C#CC(=N)CP.S
barrier: 154 ± 2 kJ/mol
reaction energy: 49 ± 2 kJ/mol

reactant: C#CC(N)(S)CP
product: NC1=C(S)CPC1
barrier: 201 ± 9 kJ/mol
reaction energy: -202 ± 2 kJ/mol

reactant: C#CC(N)(S)CP
product: SC12CPC[C-]1[NH2+]2
barrier: 205 ± 9 kJ/mol
reaction energy: 92 ± 2 kJ/mol

reactant: C#CC(N)(S)CP
product: PCC1(S)[C-]=C[NH2+]1
barrier: 243 ± 2 kJ/mol
reaction energy: 219 ± 2 kJ/mol

reactant: C#CC(N)(S)CP
product: C=C1SC1(N)CP
barrier: 248 ± 2 kJ/mol
reaction energy: -75 ± 2 kJ/mol

reactant: C#CC(N)(S)CP
product: C#C[C@@H](N)[C@@H](P)S
barrier: 303 ± 2 kJ/mol
reaction energy: -1 ± 2 kJ/mol


reactant: C/N=C/C(C)=C(C)C
product: C=C(C)/C(C)=C\NC
barrier: 138 ± 2 kJ/mol
reaction energy: 23 ± 2 kJ/mol


reactant: COC1BN1C.OC/N=C(\F)Br
product: C=NC([BH2-]/[N+](CO)=C(/F)Br)OC
barrier: 103 ± 4 kJ/mol
reaction energy: -62 ± 4 kJ/mol


reactant: C=C1C(O)NCC1(F)F
product: C=C(C=O)C(F)(F)CN
barrier: 171 ± 3 kJ/mol
reaction energy: 13 ± 3 kJ/mol

reactant: C=C1C(O)NCC1(F)F
product: C=C1C=NCC1(F)F.O
barrier: 211 ± 3 kJ/mol
reaction energy: 26 ± 3 kJ/mol

reactant: C=C1C(O)NCC1(F)F
product: OCC1=CNCC1(F)F
barrier: 235 ± 3 kJ/mol
reaction energy: -7 ± 3 kJ/mol

reactant: C=C1C(O)NCC1(F)F
product: O[C@@]12C[C@@H]1NCC2(F)F
barrier: 257 ± 3 kJ/mol
reaction energy: 53 ± 3 kJ/mol

reactant: C=C1C(O)NCC1(F)F
product: C=C1C(F)=CNC1O.F
barrier: 289 ± 3 kJ/mol
reaction energy: 65 ± 3 kJ/mol

reactant: C=C1C(O)NCC1(F)F
product: C[C@@]12O[C@@H]1NCC2(F)F
barrier: 295 ± 3 kJ/mol
reaction energy: 27 ± 3 kJ/mol

reactant: C=C1C(O)NCC1(F)F
product: OC1NCC(F)=C1CF
barrier: 303 ± 3 kJ/mol
reaction energy: 32 ± 3 kJ/mol

reactant: C=C1C(O)NCC1(F)F
product: C=CC(F)(F)CNC=O
barrier: 319 ± 3 kJ/mol
reaction energy: -40 ± 3 kJ/mol

reactant: C=C1C(O)NCC1(F)F
product: C=CC(F)(F)C/N=C/O
barrier: 325 ± 3 kJ/mol
reaction energy: 6 ± 3 kJ/mol

reactant: C=C1C(O)NCC1(F)F
product: C=CC(F)(F)C/N=C\O
barrier: 366 ± 3 kJ/mol
reaction energy: 20 ± 3 kJ/mol


reactant: CN1CCCP1C
product: C=PCCCNC
barrier: 229 ± 2 kJ/mol
reaction energy: 125 ± 2 kJ/mol

reactant: CN1CCCP1C
product: C=CCP(C)NC
barrier: 321 ± 2 kJ/mol
reaction energy: 55 ± 2 kJ/mol

reactant: CN1CCCP1C
product: C.CN1CCC=P1
barrier: 367 ± 2 kJ/mol
reaction energy: 83 ± 2 kJ/mol


reactant: O=C1CC1(O)S
product: C=C(O)C(=O)S
barrier: 44 ± 2 kJ/mol
reaction energy: -164 ± 2 kJ/mol

reactant: O=C1CC1(O)S
product: C=C(O)C(O)=S
barrier: 60 ± 2 kJ/mol
reaction energy: -159 ± 2 kJ/mol

reactant: O=C1CC1(O)S
product: C=C([O-])C(O)=[SH+]
barrier: 67 ± 2 kJ/mol
reaction energy: 23 ± 2 kJ/mol

reactant: O=C1CC1(O)S
product: CC1(O)SC1=O
barrier: 234 ± 2 kJ/mol
reaction energy: -121 ± 2 kJ/mol

reactant: O=C1CC1(O)S
product: O=C1CC1=O.S
barrier: 242 ± 2 kJ/mol
reaction energy: 109 ± 2 kJ/mol


reactant: CC(N)(O)C(=S)OC(=O)CF
product: CC([NH3+])(OC(=O)CF)C([O-])=S
barrier: 155 ± 3 kJ/mol
reaction energy: -10 ± 3 kJ/mol

reactant: CC(N)(O)C(=S)OC(=O)CF
product: C[C@@]1(N)O[C@@](O)(CF)OC1=S
barrier: 158 ± 3 kJ/mol
reaction energy: -49 ± 3 kJ/mol

reactant: CC(N)(O)C(=S)OC(=O)CF
product: CC(=O)C(=S)OC(=O)CF.N
barrier: 175 ± 3 kJ/mol
reaction energy: 39 ± 3 kJ/mol

reactant: CC(N)(O)C(=S)OC(=O)CF
product: CC(N)(O)C(=O)S.O=C=CF
barrier: 189 ± 3 kJ/mol
reaction energy: 135 ± 3 kJ/mol

reactant: CC(N)(O)C(=S)OC(=O)CF
product: CC(=N)C(=S)OC(=O)CF.O
barrier: 237 ± 3 kJ/mol
reaction energy: 48 ± 3 kJ/mol


reactant: C/C=N\C(Cl)=C=CF
product: C=C/N=C(Cl)\C=C\F
barrier: 106 ± 2 kJ/mol
reaction energy: -88 ± 2 kJ/mol

reactant: C/C=N\C(Cl)=C=CF
product: CC1N=C(Cl)/C1=C/F
barrier: 128 ± 2 kJ/mol
reaction energy: -67 ± 2 kJ/mol

reactant: C/C=N\C(Cl)=C=CF
product: CC/N=C(/Cl)C#CF
barrier: 185 ± 2 kJ/mol
reaction energy: 49 ± 2 kJ/mol

reactant: C/C=N\C(Cl)=C=CF
product: C=CN=C=C=CF.Cl
barrier: 191 ± 2 kJ/mol
reaction energy: 76 ± 2 kJ/mol

reactant: C/C=N\C(Cl)=C=CF
product: C#C/C(Cl)=N\C(C)F
barrier: 199 ± 2 kJ/mol
reaction energy: -37 ± 2 kJ/mol


reactant: C=C(S)C1=NC1.[C-]#[N+]C(=S)OC
product: COC1=N[C]C(S)(C2=NC2)CS1
barrier: 134 ± 4 kJ/mol
reaction energy: 63 ± 4 kJ/mol

reactant: C=C(S)C1=NC1.[C-]#[N+]C(=S)OC
product: C=C(S[C]/N=C(\S)OC)C1=NC1
barrier: 141 ± 4 kJ/mol
reaction energy: 27 ± 4 kJ/mol

reactant: C=C(S)C1=NC1.[C-]#[N+]C(=S)OC
product: C=C(S)C#N.C=C=NC(=S)OC
barrier: 199 ± 9 kJ/mol
reaction energy: -140 ± 4 kJ/mol